[1,5] hydrogen shift, calculated (gas phase, no zero-point energy; closed-shell steps only; machine-learned potential, ±0.7 kcal/mol)

(barrier, reaction energy; kcal/mol)
CCOC1N=CC=C1C>>CCOC1=NC=CC1C  26  -9
CC1C(N)=NC=CN1OCO>>CC1=C(N)N=CCN1OCO  50  10
CN([SiH3])/C(=N/P)C(=O)C#CO>>CN([SiH3])/C(N=P)=C(/O)C#CO  37  12
NC1=C(N=C(F)F)COC1>>NC1=COC/C1=N\C(F)F  89  -6
CC1=C(N=N)C(=O)C1C>>C=C1/C(=N\N)C(=O)C1C  47  -4
O=C(CO)/N=C\O>>O=C/N=C(\O)CO  4  1
C=C(C)C1=C(S)COC1>>CC(C)=C1COCC1=S  22  -3
CC#CC(=O)C(C)C(=N)OC>>C=C=C=C(O)C(C)C(=N)OC  62  17
CO/C(C(=O)S)=C(/O)C(C)=O>>CO/C(C(=O)C(C)=O)=C(/O)S  8  6
CN([SiH3])/C(=N/P)C(=O)C#CO>>CN([SiH3])/C(=N/P)C(O)=C=C=O  36  -16